Calculated relative energies of isomers, kcal/mol (gas phase, no zero-point energy; best shapes found; from a machine-learned potential)

c1ccc(Cc2ccncc2)cc1  0.0
C1=C/C(=C\c2ccccc2)CC=N1  27.3 ± 0.9
C1=C[C@@H]2[C@H](C=C1)[C@H]2c1ccncc1  34.1 ± 0.9
C1=NC2C=C(C1)Cc1ccccc12  61.4 ± 0.9
C1=CC2C=C(C1)Cc1ccncc12  62.6 ± 0.9

C=C1N=NC[SiH]1N=C=O  0.0
N#COC1=NN=C[SiH2]C1  53.6 ± 0.7
N#CO[C@@]12C[Si@@H]1CN=N2  77.6 ± 0.7

CCC[C@@]1(C)S[C@@]1(C)O  0.0
C=C(CCC)C(C)(O)S  6.2 ± 0.6
C=C(CCC)C(O)CS  10.0 ± 0.6
CCC[C@@]1(C)O[C@]1(C)S  14.0 ± 0.6

CC1=C[C@H]2NC(=O)N[C@H](C)[C@@H]12  0.0
CC(=C/C(C)N)/C=C/N=C=O  12.1 ± 0.8
CC1=C[C@@H](N=C=O)[C@H]1[C@@H](C)N  20.3 ± 0.8
CC(=C/C=N\C=O)/C=C(\C)N  21.1 ± 0.8
C[C@@H](N)[C@@H]1[C@@H]2[C@H](N=C=O)[C@@]21C  41.0 ± 0.8

CC1=NC(N)OC1  0.0
C/C(CO)=N/C=N  10.3 ± 0.5
C/C(C=O)=N/CN  14.7 ± 0.5
CC1=NCNOC1  41.8 ± 0.5
C=C1CONCN1  48.9 ± 0.5
C=N/C(C)=C\ON  61.9 ± 0.5

FC1=C(Br)C=COC1  0.0
C=C(F)/C(Br)=C\C=O  2.0 ± 0.6
FC1=COCC=C1Br  4.0 ± 0.6
F[C@@H]1C(Br)=C[C@H]2O[C@@H]12  8.8 ± 0.6
FC1=C(Br)CC=[O+][CH-]1  35.9 ± 0.6
FC1=C=CC(Br)OC1  41.7 ± 0.6

C#CC(CC#N)c1ccccc1  0.0
C=C/N=C\C#Cc1ccccc1  16.3 ± 0.9
C1=CC(c2ccccc2)C=CN=1  28.3 ± 0.8

C=Nc1noc(=O)[nH]1  0.0
O=C=NC1=NOCN1  12.8 ± 0.6
O=NC1=NC(=O)NC1  24.9 ± 2.1
O=C=NC1(N=O)CN1  46.5 ± 0.6
N=C/C(N=O)=N\C=O  57.6 ± 2.1
N#COCC(=N)N=O  63.8 ± 0.6

CP1O[C@@H](CN)[C@@]1(C)N  0.0
CC(=N)P(C)OCCN  0.5 ± 0.6
C=P[C@](C)(N)[C@@H](O)CN  17.9 ± 0.6

N=C/C=C/C(=O)C(=O)C(N)=O  0.0
N=C/C=C\C(=O)C(=O)C(N)=O  0.7 ± 0.8
NC(=O)C(=O)C(=O)C1C=CN1  19.5 ± 0.8
N[C@@H]1O[C@H]2C=N[C@H]2C(=O)C1=O  33.6 ± 0.8
NC(=O)C(=O)[C@@]1(O)[C@@H]2C=N[C@@H]21  39.7 ± 0.8